Lowest calculated barriers found (gas phase, no zero-point energy; products apart; closed-shell steps only; machine-learned potential, ±4 kJ/mol)

reaction, barrier, reaction energy (kJ/mol)
COCc1ccnc(OC(F)(F)F)n1>>C=C1C=CN=C(OC(F)(F)F)N1.C=O,279,110
COCc1ccnc(OC(F)(F)F)n1>>CO/C=C1\C=CN=C(OC(F)(F)F)N1,312,83
COCc1ccnc(OC(F)(F)F)n1>>FC(F)(F)OC1=NCC=C2COCN21,373,61
COCc1ccnc(OC(F)(F)F)n1>>FC(F)(F)O[C@H]1N=C[C@@H]2COCC2=N1,395,81